COC(=O)CC=C=O with 6 partners: lowest calculated barriers found (gas phase, no zero-point energy; reactants and products apart; ±3 kJ/mol)

| partner | products | barrier (kJ/mol) | reaction energy (kJ/mol) |
|---|---|---|---|
| nitrone | COC(=O)C/C=C1\OCN(C)O1 | 21 | -93 |
| formonitrile oxide | COC(=O)CC1ON=CC1=O | 99 | -207 |
| methyl vinyl ether | COC(=O)/C=C/C(=O)C(C)OC | 159 | -116 |
| hydroxylamine | COC(=O)CCC(=O)NO | 159 | -173 |
| hydrazine | CO.NNC(=O)CC=C=O | 167 | -5 |
| phenol | COC(=O)C[C@H]1C(=O)[C@@]2(O)C=C[C@@H]1C=C2 | 173 | -30 |